Computed reactions, easiest found (gas phase, no zero-point energy; products apart)

Reactions of CC#CN(CC)/C([SiH3])=C\C

| product | barrier (eV) | reaction energy (eV) |
|---|---|---|
| C=C/C([SiH3])=[N+](\[C-]=C\C)CC | 1.57 ± 0.03 | 0.93 ± 0.03 |
| C/C=C1/[SiH2]C(C)[C]N1CC | 2.04 ± 0.03 | -0.29 ± 0.03 |
| C=C.CC=C=N/C([SiH3])=C\C | 2.26 ± 0.03 | 0.41 ± 0.03 |
| CCC1=C(C)C(C)C([SiH3])=N1 | 3.32 ± 0.09 | -2.14 ± 0.03 |